Calculated reactions, lowest barriers found (gas phase, electronic energies; machine-learned potential)

COC(=O)/C=[O+]\[O-]

| product | barrier (kJ/mol) | reaction energy (kJ/mol) |
|---|---|---|
| CO[C@]12OO[C@H]1O2 | 98 ± 1 | +58 ± 1 |
| COC1(C=O)OO1 | 137 ± 1 | -68 ± 1 |
| O=CC(=O)OCO | 165 ± 2 | -418 ± 1 |
| COOC(=O)C=O | 205 ± 9 | -136 ± 1 |
| COOC1OC1=O | 247 ± 1 | -48 ± 1 |